Calculated reactions, lowest barriers found (electronic energies, gas phase; relative to separate molecules; products apart, ions in contact; closed-shell steps only; from a machine-learned potential)

reaction, reaction energy, barrier (kcal/mol)
C=C1C=NC[C@H](N)[C@@H]1C -> C/C=C(C)/C=N\CC=N | 20 ± 1 | 54 ± 1
C=C1C=NC[C@H](N)[C@@H]1C -> C=C1[C@H]2NC[C@H](N2)[C@@H]1C | 4 ± 1 | 65 ± 1
C=C1C=NC[C@H](N)[C@@H]1C -> CC1=CN=C[C@H](N)[C@@H]1C | 0 ± 1 | 66 ± 1
C=C1C=NC[C@H](N)[C@@H]1C -> C=C[C@@H](C)[C@@H]1CN=CN1 | 2 ± 1 | 86 ± 1
C=C1C=NC[C@H](N)[C@@H]1C -> C=C(/C=N\CC=N)CC | 22 ± 1 | 101 ± 1
CN(N)[C@H]1[C@H](Cl)CCON1C -> CN(N)C1=CCCON1C.Cl | 16 ± 1 | 65 ± 1
CN(N)[C@H]1[C@H](Cl)CCON1C -> C=N[C@H]([C@H](Cl)CCO)N(C)N | -20 ± 1 | 68 ± 1
CN(N)[C@H]1[C@H](Cl)CCON1C -> CN(N)[C@H]1[C@H](Cl)C[C@H](O)N1C | -34 ± 1 | 94 ± 2
ClC1CC=NS1.O=CC1(Br)NN1 -> O[C@H](N1C=C[C@H](Cl)S1)C1(Br)NN1 | -7 ± 1 | 32 ± 1
ClC1CC=NS1.O=CC1(Br)NN1 -> O[C@H](C1(Br)NN1)[C@]1(Cl)CC=NS1 | -20 ± 1 | 75 ± 1
CCC1C=C1N.NCC(=O)OP -> CC[C@H]1C[C@]1(N)POC(=O)CN | -52 ± 1 | 24 ± 1
BrCC1CP1.CC1(C)N=C1N -> CC1(C)N[C@]1(N)P1C[C@@H]1CBr | -24 ± 1 | 41 ± 1
CC1(C)CSC=C(F)C1 -> C=C(C)C.C=C(F)C=S | 43 ± 1 | 56 ± 1
CC1(C)CSC=C(F)C1 -> CC1(C)C=C=CSC1.F | 50 ± 1 | 85 ± 1
C#CNC(=C)O.C=C/N=C/C=O -> C#C/N=C(\O)CC(O)/C=N/C=C | -34 ± 1 | 8 ± 1
C#CNC(=C)O.C=C/N=C/C=O -> C=C/N=C/C(O)C=C=NC(=C)O | -32 ± 1 | 18 ± 1
C=C(C)/C(=C(/C)N)C(C)Br -> CC(=N)C(=C(C)C)C(C)Br | 1 ± 1 | 35 ± 1
C=C(C)/C(=C(/C)N)C(C)Br -> C=C(C)/C(=C\C)C(=C)[NH3+].[Br-] | 45 ± 1 | 76 ± 1